Calculated relative energies of isomers, kcal/mol (electronic energies, gas phase; best shapes found)

C=CCCC(=S)c1ccc(Cl)cc1 < ClC1=C[C@@H]2C[C@H]3CCC(=C2C=C1)S3 < ClC1=C[C@@H]2C(=C3CC[C@H]2CS3)C=C1
0.0, 34.6 ± 0.9, 39.7 ± 1.0

---

CC(=O)C(C)=S < CC1=COCS1 < CC(=S)C1CO1 < C[C@@]12CO[C@@H]1S2 < C=C(S)C1CO1 < CC1=[S+]CC1[O-] < C[C-]1C2CO[S+]12
0.0, 8.6 ± 0.4, 26.6 ± 0.4, 30.2 ± 0.4, 31.5 ± 0.4, 61.7 ± 0.4, 67.7 ± 0.5

---

CC1C=C(C=O)CN1 < C=NC(C)/C=C\C=O < C#CC(O)C/N=C\C < C=NC(C)C=C=CO < C[C@@H]1[C@H]2/C(=C\O)CN12 < CC1C=C=COCN1
0.0, 16.1 ± 0.6, 38.7 ± 0.6, 38.9 ± 0.6, 42.2 ± 0.6, 43.3 ± 0.6

---

CC(=O)CC(=S)c1ccc(N)cc1 < CC(=O)CC(=S)C1=CCC(=N)C=C1 < C=C1CC(=S)[C@@H]2C=CC(N)=C[C@H]2O1
0.0, 28.9 ± 0.9, 40.6 ± 0.9

---

COCCS(=O)[O-] < COS(=O)CC[O-] < COC/C=S(\[O-])O < COC/C=S(/[O-])O < C=S([O-])OCOC
0.0, 31.8 ± 0.5, 32.1 ± 0.5, 32.2 ± 0.5, 36.7 ± 0.5

---

NCC1(S)CCC(=O)O1 < N/C=C(/S)CCC(=O)O < NCC(=S)CCC(=O)O < NC/C(S)=C\CC(=O)O < N/C=C1\CCC(O)(O)S1 < O=C(O)CCC1(S)CN1 < N/C=C1\CCC(O)OS1
0.0, 2.4 ± 0.6, 6.9 ± 0.6, 12.8 ± 0.6, 14.8 ± 0.6, 21.2 ± 0.6, 30.0 ± 0.6

---

CCOC1CCCCN1 < CCCC/N=C/OCC < CCNCCCCC=O < C=NC(CCC)OCC
0.0, 5.9 ± 0.6, 8.3 ± 0.6, 16.4 ± 0.6

---

COC(=O)/C=C(\S)Br < COC(=O)CC(=S)Br < CO/C(O)=C/C(=S)Br < COC(=O)/C=C(/S)Br < C=C(Br)SC(=O)OC < CO/C(O)=C\C(=S)Br < COC1(O)C=C(Br)S1
0.0, 0.6 ± 0.6, 4.5 ± 0.6, 5.5 ± 0.6, 6.5 ± 0.6, 18.9 ± 0.6, 30.9 ± 0.6

---

NC(=S)CF < N=C(S)CF < N/C(S)=C\F < C=C(N)SF < [NH3+]/C([S-])=C\F
0.0, 13.5 ± 0.4, 17.8 ± 0.3, 28.5 ± 0.3, 39.4 ± 0.4

---

C[C@@H]1C(=S)CC[C@H]1Cl < C[C@@H]1C(=S)CC[C@@H]1Cl < C=C1S[C@@](C)(Cl)[C@@H]1C < C=C(Cl)C(C)C(C)=S < C=C(S)C(C)C(=C)Cl < C=C(Cl)[C@@]1(C)C[C@H]1S < C[C@@H]1[C@]2(Cl)CC[C@]12S
0.0, 0.1 ± 0.6, 15.9 ± 0.6, 19.4 ± 0.6, 22.3 ± 0.6, 29.4 ± 0.6, 33.0 ± 0.6